Isomers by computed energy, kJ/mol (gas phase, electronic energies; best shapes found; machine-learned potential)

| isomer | energy |
|---|---|
| CCC(C)([O-])OC | 0 |
| [CH2-]C(O)(CC)OC | 137 ± 1 |
| C[CH-]C(C)(O)OC | 145 ± 1 |

| isomer | energy |
|---|---|
| O=CC1(S)COBO1 | 0 |
| O=C1BOCC1(O)S | 126 ± 2 |
| O=C(BO)C(=S)CO | 148 ± 2 |
| O=C1BOC1(S)CO | 212 ± 2 |
| BOC1(CO)SC1=O | 229 ± 2 |
| OC[C@]12OB[C@@]1(O)S2 | 259 ± 2 |
| O[C@]12BO[C@@]1(S)CO2 | 274 ± 2 |

| isomer | energy |
|---|---|
| C#CC(=C)C(C)F | 0 |
| C#C[C@]1(C)C[C@H]1F | 49 ± 2 |
| CC1=C=CC(F)C1 | 128 ± 2 |

| isomer | energy |
|---|---|
| C[C@]1(C(=O)Cl)N[C@@H]1CS | 0 |
| CC1=[NH+][CH-]CSC1(O)Cl | 83 ± 3 |
| C[C@]12N[C@@H]1CS[C@]2(O)Cl | 246 ± 3 |